Loss of methanol, calculated reaction energy and barrier (electronic energies, gas phase; products apart, ions in contact; closed-shell steps only; from a machine-learned potential)

reaction energy, barrier in kcal/mol
C=C(F)C(O)(C=O)CO | C=C(F)C(=O)C=O.CO | 20.9 ± 0.6 | 106.8 ± 0.6
BCC(C)/C=C/CN(C)OC | BCC(C)/C=C/CN=C.CO | -14.6 ± 0.8 | 59.1 ± 0.8
CO/C(O)=C(/Cl)C(C)CO | CC(CO)C(Cl)=C=O.CO | 22.9 ± 0.7 | 48.6 ± 0.7
COC([O-])(F)CS(C)(=O)=O | CO.CS(=O)([O-])=CC(=O)F | -1.6 ± 0.7 | 36.9 ± 0.7
COC(C)(N)CCCl | CC(=N)CCCl.CO | 12.4 ± 0.6 | 51.5 ± 0.6
CC[C@@]1(Br)CC=C[C@@H]1OC | CCC1(Br)C=CC=C1.CO | 12.1 ± 0.7 | 64.7 ± 0.7
CC(C)N1CCC(CO)C1=O | CC(C)[N+]1=CCC=C1[O-].CO | 57.4 ± 0.8 | 94.8 ± 2.1
CONC(S)[SiH2]C | CO.C[SiH2]C(=N)S | -23.9 ± 0.5 | 53.3 ± 0.5
COC/C(Br)=C/CN | C=C(Br)/C=C/N.CO | 6.5 ± 0.6 | 78.9 ± 0.6
C=C=NC(C)(O)OC | C=C=NC(C)=O.CO | 8.7 ± 0.6 | 42.6 ± 0.6
CO[C@@H]1CN[C@@](O)(CO)OC1 | CO.COC1CN=C(O)OC1 | 15.0 ± 0.8 | 90.0 ± 0.8
C=COC(CN)OC | C=CO/C=C/N.CO | 22.0 ± 0.6 | 73.3 ± 0.6